Calculated reactions, lowest barriers found (gas phase, electronic energies; products apart; closed-shell steps only; from a machine-learned potential, ±0.5 kcal/mol)

**CC(C)OCC=S**

| product | barrier (kcal/mol) | reaction energy (kcal/mol) |
|---|---|---|
| C=CS.CC(C)=O | 39.9 | -0.6 |
| CC(C)O/C=C/S | 55.6 | -3.6 |
| C[C@@H]1C[C@@H](S)CO1 | 57.2 | -17.5 |
| C[C@@H]1C[C@H](S)CO1 | 60.0 | -17.4 |
| C=CSOC(C)C | 63.4 | 4.8 |

**CC(O)C(=O)OP**

| product | barrier (kcal/mol) | reaction energy (kcal/mol) |
|---|---|---|
| CC=O.OP.[C-]#[O+] | 56.2 | 28.2 |
| C[C@@H]1O[C@@]1(O)OP | 57.6 | 30.6 |
| C/C(O)=C(\O)OP | 81.8 | 28.3 |

**CCOCC(C)Cl**

| product | barrier (kcal/mol) | reaction energy (kcal/mol) |
|---|---|---|
| C/C=C\OCC.Cl | 57.4 | 16.6 |
| C/C=C/OCC.Cl | 58.2 | 15.5 |
| C=CCOCC.Cl | 60.0 | 21.6 |
| CCOC(C)CCl | 60.1 | -0.6 |
| C=C.CC(Cl)CO | 69.8 | 16.5 |
| CCOCCCCl | 74.0 | 0.4 |